Computed reactions, easiest found (gas phase, electronic energies; products apart)

# C=C[C@H](CC(=O)O)C[C@@H](N)C=C

| product | barrier (kcal/mol) | reaction energy (kcal/mol) |
|---|---|---|
| C[C@H]1CC=C(CC(=O)O)C[C@H]1N | 51 ± 1 | -27 ± 1 |
| C=C.C=CC(CC=N)CC(=O)O | 94 ± 1 | 20 ± 1 |

---

# C=C[C@H](CF)C[C@H](C=C)B(O)O

| product | barrier (kcal/mol) | reaction energy (kcal/mol) |
|---|---|---|
| OB(O)C1CCCC=C(CF)C1 | 50 ± 1 | -17 ± 1 |
| C=C[C@H](CF)C[C@@H]1CCOB1O | 76 ± 1 | -6 ± 1 |

---

# C=CC(N)CC(C=C)S(C)=O

| product | barrier (kcal/mol) | reaction energy (kcal/mol) |
|---|---|---|
| C=CC(N)C/C=C/COSC | 24 ± 1 | 4 ± 1 |
| C=CC(N)C/C=C/C.C=S=O | 39 ± 1 | 14 ± 1 |
| C=C[C-](CC(N)C=C)[S+](C)O | 54 ± 1 | 22 ± 1 |
| C=C[C@H](N)C[C@@H](C=C)OSC | 66 ± 2 | 1 ± 1 |

---

# C=CCCC(C=C)CCl

| product | barrier (kcal/mol) | reaction energy (kcal/mol) |
|---|---|---|
| ClCC1=CCCCCC1 | 48 ± 1 | -21 ± 1 |
| ClCC1CC=CCCC1 | 49 ± 1 | -16 ± 1 |
| C[C@H]1CC=CC[C@@H]1CCl | 50 ± 1 | -25 ± 1 |
| CC1CC=C(CCl)CC1 | 50 ± 1 | -27 ± 1 |
| C=CCCC(=C)C=C.Cl | 58 ± 1 | 14 ± 1 |
| C=C[C@]1(CCl)CC[C@H]1C | 86 ± 1 | 0 ± 1 |
| C=C1CC[C@H](CCl)[C@@H]1C | 94 ± 1 | -20 ± 1 |